Calculated reactions, lowest barriers found (electronic energies, gas phase)

Reactions of C/C=C(/CC)C1CN1

| product | reaction energy (kJ/mol) | barrier (kJ/mol) | kind |
|---|---|---|---|
| C=[NH+][CH-]/C(=C\C)CC | 63 ± 2 | 167 ± 2 | ring opening |
| C=C/C(=C\CN)CC | -46 ± 2 | 203 ± 9 |  |
| C=NC=C(CC)CC | -53 ± 2 | 310 ± 3 |  |